Easiest reactions found, calculated (gas phase, no zero-point energy; products apart; closed-shell steps only; machine-learned potential)

Start: OC[C@H]1CC[C@@H](CCl)C1

| product | barrier (kcal/mol) | reaction energy (kcal/mol) | kind |
|---|---|---|---|
| C=C1CCC(CO)C1.Cl | 58.7 ± 0.6 | 17.3 ± 0.6 | loss of hydrogen chloride |
| OC[C@H]1CCC[C@@H](Cl)C1 | 65.7 ± 0.6 | -7.7 ± 0.6 |  |
| C=C1CCC(CCl)C1.O | 72.4 ± 0.6 | 9.4 ± 0.6 | loss of water |
| C=O.ClCC1CCCC1 | 92.5 ± 0.6 | 19.5 ± 0.6 | loss of formaldehyde |

Start: CC1(C)[C@@H](Cl)[C@H]1O

| product | barrier (kcal/mol) | reaction energy (kcal/mol) | kind |
|---|---|---|---|
| CC(C)=CC=O.Cl | 33.9 ± 0.6 | -5.3 ± 0.5 | loss of hydrogen chloride |
| C=C(C)C(Cl)CO | 63.8 ± 0.5 | -9.0 ± 0.5 |  |

Start: O=C=C=NC1(F)CN1

| product | barrier (kcal/mol) | reaction energy (kcal/mol) | kind |
|---|---|---|---|
| FC1=NC1.N#CC=O | 28.6 ± 0.6 | -2.2 ± 0.6 |  |
| N#CC(=O)CC(=N)F | 28.7 ± 0.6 | -67.2 ± 0.6 |  |
| C=[NH+]/C(F)=N/C#C[O-] | 32.8 ± 0.6 | 5.2 ± 2.1 | ring opening |
| C=[NH+]/C(F)=N\C#C[O-] | 34.3 ± 2.1 | 2.7 ± 0.6 | ring opening |
| F.O=C=C=NC1=NC1 | 56.0 ± 0.6 | 23.3 ± 0.6 | loss of hydrogen fluoride |
| FC1=CN1.N#CC=O | 59.3 ± 0.7 | 35.7 ± 0.6 |  |